[1,3] shift of a group: 10 computed examples (gas phase, electronic energies; closed-shell steps only; machine-learned potential)

(barrier, reaction energy; kcal/mol)
- CO[C@]1(C)[C@H]2C[C@@H]1N=N2 → CO[C@]1(C)C=NN2C[C@H]21: 43 ± 2, -5 ± 1
- O=C(F)C1=NC1(Cl)CF → O=C(F)C1(Cl)N=C1CF: 45 ± 1, -3 ± 1
- CS(=O)(=O)CC(=O)C[N+](=O)[O-] → C=[N+]([O-])OC(=O)CS(C)(=O)=O: 48 ± 1, 9 ± 1
- CS(=O)CC(=O)C[N+](=O)[O-] → C=[N+]([O-])OC(=O)CS(C)=O: 54 ± 1, 11 ± 1
- COC#C[C@H]1N[C@@H]2[C@@H](F)[C@@H]21 → COC1=C=CN[C@@H]2[C@@H](F)[C@H]12: 60 ± 2, -25 ± 1
- C#CCC(=O)COC(F)(F)F → C=C=CC(=O)COC(F)(F)F: 62 ± 1, -4 ± 1
- CCN1COC(N)C1=S → CCSC1=NCOC1N: 69 ± 1, 4 ± 1
- CC1CC=COC1 → C[C@@H]1C[C@@H](C=O)C1: 70 ± 2, 9 ± 1
- C=CN(N)/C=C/OC → CO/C=C/C/C=N/N: 77 ± 1, -13 ± 1
- CC(=O)CC(C)C → C=C(C)OC(C)C: 92 ± 2, 20 ± 1